Computed reactions and their energies (gas phase, electronic energies; products apart; closed-shell steps only; ±0.03 eV)

Reactant: COC[C@@H]1C[C@H]1c1cccs1
Product: COC/C=C/Cc1cccs1
Reaction energy: -0.18 eV

Reactant: COC[C@@H]1C[C@H]1c1cccs1
Product: C=C1CC1c1cccs1.CO
Reaction energy: 1.17 eV

Reactant: COC[C@@H]1C[C@H]1c1cccs1
Product: C.O=C[C@@H]1C[C@H]1c1cccs1
Reaction energy: -0.18 eV

Reactant: COC[C@@H]1C[C@H]1c1cccs1
Product: COC[C@@H]1C[C@H]1C=C=CC=S
Reaction energy: 2.04 eV

Reactant: COC[C@@H]1C[C@H]1c1cccs1
Product: C=C=CC(=S)[C@@H]1C[C@H]1COC
Reaction energy: 1.80 eV

Reactant: COC[C@@H]1C[C@H]1c1cccs1
Product: COC/C=C/C=C1\CC=CS1
Reaction energy: 0.39 eV